Computed reactions, easiest found (electronic energies, gas phase; products apart; closed-shell steps only)

# OC1SC=C1S
1. O/C=C(\S)C=S; activation energy 12.7 ± 0.5 kcal/mol, ΔE = -9.1 ± 0.4 kcal/mol
2. O/C=C(/S)C=S; activation energy 26.0 ± 0.5 kcal/mol, ΔE = -12.7 ± 0.4 kcal/mol
3. O=CC(S)C=S; activation energy 51.4 ± 0.5 kcal/mol, ΔE = -5.1 ± 0.4 kcal/mol
4. OC1S/C1=C/S; activation energy 76.5 ± 0.4 kcal/mol, ΔE = 5.8 ± 0.4 kcal/mol


# [S-]Cc1ccc(Cl)cc1
1. S[CH-]c1ccc(Cl)cc1; activation energy 48.1 ± 0.7 kcal/mol, ΔE = 20.1 ± 0.6 kcal/mol
2. [CH2-]Sc1ccc(Cl)cc1; activation energy 60.1 ± 0.6 kcal/mol, ΔE = 43.1 ± 0.7 kcal/mol
3. SCc1c[c-]c(Cl)cc1; activation energy 89.0 ± 0.6 kcal/mol, ΔE = 40.0 ± 0.6 kcal/mol
4. [S-]c1ccc(CCl)cc1; activation energy 98.9 ± 0.8 kcal/mol, ΔE = -11.9 ± 0.6 kcal/mol


# CC(=C=O)C1NC1=O
1. CC1=CC(=N)OC1=O; activation energy 8.9 ± 0.6 kcal/mol, ΔE = -56.6 ± 0.6 kcal/mol
2. CC1=CNC(=O)C1=O; activation energy 36.1 ± 0.6 kcal/mol, ΔE = -48.9 ± 0.6 kcal/mol


# C=C=NC(F)=S
1. C=C1N=C(F)S1; activation energy 19.7 ± 0.4 kcal/mol, ΔE = -5.1 ± 0.4 kcal/mol
2. C=C(F)N=C=S; activation energy 39.1 ± 0.4 kcal/mol, ΔE = -22.8 ± 0.4 kcal/mol
3. C#CN=C=S.F; activation energy 57.8 ± 0.5 kcal/mol, ΔE = 9.8 ± 0.4 kcal/mol
4. C#CNC(F)=S; activation energy 80.9 ± 0.5 kcal/mol, ΔE = 6.1 ± 0.4 kcal/mol


# CN(C[Si](C)(C)C)[N+](=O)[O-]
1. C/N=C/[Si](C)(C)C.O=NO; activation energy 45.8 ± 0.7 kcal/mol, ΔE = 4.2 ± 0.7 kcal/mol
2. C=NC.C[Si](C)(C)ON=O; activation energy 46.1 ± 0.7 kcal/mol, ΔE = -19.6 ± 0.7 kcal/mol
3. C=NC[Si](C)(C)C.O=NO; activation energy 48.8 ± 0.7 kcal/mol, ΔE = 3.9 ± 0.7 kcal/mol
4. C/N=C\[Si](C)(C)C.O=NO; activation energy 49.8 ± 0.7 kcal/mol, ΔE = 7.2 ± 0.7 kcal/mol
5. C/N=[N+](\[O-])OC[Si](C)(C)C; activation energy 64.9 ± 0.7 kcal/mol, ΔE = 11.9 ± 0.7 kcal/mol
6. CO/[N+]([O-])=N/C[Si](C)(C)C; activation energy 68.5 ± 0.7 kcal/mol, ΔE = 10.9 ± 0.7 kcal/mol


# C=C(C)C(C)(N=C=O)C(=C)N
1. C=C(N)/C(C)=C(\C)COC#N; activation energy 45.7 ± 0.8 kcal/mol, ΔE = 25.0 ± 0.8 kcal/mol
2. C=C(C)C(=C)C(=C)N.N#CO; activation energy 50.4 ± 0.8 kcal/mol, ΔE = 40.9 ± 0.8 kcal/mol
3. C=C(C)C(C)(N=C=O)C(C)=N; activation energy 67.8 ± 0.8 kcal/mol, ΔE = -3.5 ± 0.8 kcal/mol
4. C[C@H]1CCC(=N)[C@]1(C)N=C=O; activation energy 69.3 ± 2.1 kcal/mol, ΔE = -21.1 ± 0.8 kcal/mol
5. C=C(C)/C(C)=N\C=O.C=C=N; activation energy 82.3 ± 0.8 kcal/mol, ΔE = 43.6 ± 0.8 kcal/mol


# C/C=N/[C@](C)(O)[C@@H](F)ON
1. CC(=O)C(F)ON.CC=N; activation energy 43.7 ± 0.7 kcal/mol, ΔE = 15.6 ± 0.7 kcal/mol


# CN(CC1CO1)[N+](=O)[O-]
1. CN1CC2CO[N+]1([O-])O2; activation energy 50.6 ± 0.6 kcal/mol, ΔE = 23.9 ± 0.7 kcal/mol
2. C/N=C/C1CO1.O=NO; activation energy 51.3 ± 0.7 kcal/mol, ΔE = 1.1 ± 0.6 kcal/mol
3. C=NCC1CO1.O=NO; activation energy 51.8 ± 0.6 kcal/mol, ΔE = 4.8 ± 0.6 kcal/mol
4. C/N=C\C1CO1.O=NO; activation energy 53.5 ± 0.7 kcal/mol, ΔE = 5.5 ± 0.6 kcal/mol
5. C/N=[N+](\[O-])OCC1CO1; activation energy 69.2 ± 0.6 kcal/mol, ΔE = 13.2 ± 0.6 kcal/mol
6. CO/[N+]([O-])=N/CC1CO1; activation energy 70.7 ± 0.6 kcal/mol, ΔE = 13.5 ± 0.6 kcal/mol
7. C=COCO/[N+]([O-])=N/C; activation energy 75.5 ± 0.8 kcal/mol, ΔE = 4.1 ± 0.6 kcal/mol
8. CN1CC2OCON1O2; activation energy 75.7 ± 0.7 kcal/mol, ΔE = -5.5 ± 0.7 kcal/mol